Computed reactant, transition state and product (electronic energies, gas phase; machine-learned potential, ±0.6 kcal/mol)

CO/C(C)=N\C(O)[SiH3] → C.CC(=O)/N=C(/O)[SiH3] (loss of methane)

Start (Å)
C 1.26 1.86 -0.23
O 0.34 0.91 0.29
C 0.69 -0.41 0.33
C 2.13 -0.78 0.19
N -0.21 -1.28 0.51
C -1.58 -0.83 0.66
O -2.42 -1.97 0.74
Si -2.22 0.23 -0.80
H 1.48 1.65 -1.28
H 0.77 2.82 -0.15
H 2.19 1.87 0.34
H 2.53 -0.47 -0.77
H 2.21 -1.85 0.28
H 2.73 -0.30 0.97
H -1.65 -0.25 1.59
H -1.89 -2.66 1.15
H -3.56 -0.25 -1.18
H -1.31 0.09 -1.95
H -2.32 1.66 -0.42

Saddle point (Å), 60 kcal/mol above the start
C 0.36 1.66 1.30
O 0.85 0.82 -0.53
C 0.97 -0.45 -0.50
C 2.27 -1.07 -0.94
N 0.03 -1.23 -0.01
C -1.07 -0.53 0.44
O -1.84 -1.23 1.36
Si -2.15 0.28 -0.91
H 1.37 1.97 1.10
H -0.39 2.38 1.01
H 0.23 1.21 2.28
H 2.59 -0.62 -1.88
H 2.15 -2.14 -1.05
H 3.04 -0.86 -0.20
H -0.62 0.45 0.95
H -1.32 -2.01 1.59
H -3.34 -0.57 -1.09
H -1.40 0.37 -2.17
H -2.57 1.62 -0.47

Product (Å), -21 kcal/mol from the start
C 0.26 2.01 2.03
O 0.38 0.31 -1.59
C 0.86 -0.59 -0.92
C 2.32 -0.92 -0.93
N 0.10 -1.42 -0.08
C -1.17 -1.18 -0.11
O -1.96 -1.92 0.67
Si -2.10 0.13 -1.15
H 1.25 2.46 2.00
H -0.48 2.75 1.77
H 0.07 1.63 3.03
H 2.86 -0.20 -1.53
H 2.45 -1.92 -1.33
H 2.69 -0.93 0.09
H 0.22 1.18 1.32
H -1.38 -2.54 1.14
H -3.51 -0.12 -0.78
H -1.95 -0.14 -2.59
H -1.75 1.49 -0.74

Bond lengths, start to saddle to product (Å; atoms in order): C1-O2 1.42, 2.08, 4.00; C6-H15 1.10, 1.19, 3.09; C1-H15 4.03, 1.60, 1.09


C#CC(C)C#CBC → C=[C-]C(C)C#C[B+]C ([1,6] hydrogen shift)

Start (Å)
C 1.31 -3.38 1.00
C 0.51 -2.58 0.59
C -0.47 -1.63 0.06
C -0.70 -1.85 -1.45
C -0.07 -0.24 0.32
C 0.25 0.92 0.50
B 0.64 2.36 0.75
C -0.24 3.54 0.26
H 2.02 -4.08 1.37
H -1.42 -1.79 0.58
H -1.46 -1.17 -1.81
H -1.02 -2.87 -1.62
H 0.23 -1.67 -1.99
H 1.68 2.57 1.29
H -0.19 4.42 0.91
H 0.19 3.86 -0.70
H -1.28 3.28 0.06

Saddle point (Å), 49 kcal/mol above the start
C 1.11 -0.98 0.97
C 0.19 -1.69 0.42
C -1.08 -1.54 -0.33
C -1.05 -2.16 -1.72
C -1.24 -0.08 -0.35
C -0.76 1.03 -0.02
B 0.29 1.77 0.60
C 1.00 3.08 0.96
H 2.01 -1.30 1.47
H -1.90 -1.98 0.25
H -1.99 -1.99 -2.23
H -0.87 -3.23 -1.64
H -0.24 -1.72 -2.31
H 0.97 0.22 0.96
H 1.74 2.96 1.76
H 1.53 3.42 0.07
H 0.29 3.85 1.24

Product (Å), 48 kcal/mol from the start
C 1.20 -1.18 1.01
C 0.24 -1.85 0.43
C -1.02 -1.60 -0.30
C -1.04 -2.18 -1.71
C -1.12 -0.13 -0.29
C -0.59 0.96 0.05
B 0.19 2.00 0.53
C 0.84 3.34 0.89
H 2.05 -1.67 1.46
H -1.86 -2.00 0.27
H -1.98 -1.95 -2.20
H -0.91 -3.26 -1.65
H -0.22 -1.77 -2.29
H 1.17 -0.07 1.05
H 1.55 3.27 1.71
H 1.38 3.70 0.01
H 0.09 4.09 1.14

Changing bonds at start, saddle and product (Å; atoms numbered as listed): B7-H14 1.19, 1.73, 2.34; C1-H14 5.97, 1.21, 1.12